Calculated reactions, lowest barriers found (electronic energies, gas phase; relative to the pair in contact; products in contact; from a machine-learned potential, ±1.5 kJ/mol)

reaction, reaction energy, barrier (kJ/mol)
CC#C[O-].F >> C/C=C(\[O-])F  -56  46
CC#C[O-].F >> C/C(F)=C\[O-]  35  268
CC#C[O-].F >> C=CC=O.[F-]  33  329